Calculated barriers (electronic energies, gas phase; closed-shell steps only; machine-learned potential)

Reactant: C=COC1(C)CCCC1
Product: C=C1CCCC1.CC=O
Barrier: 2.00 ± 0.02 eV

Reactant: C=COC1(C)CCCC1
Product: C=CO.CC1=CCCC1
Barrier: 2.70 ± 0.02 eV

Reactant: C=COC1(C)CCCC1
Product: C#C.CC1(O)CCCC1
Barrier: 3.48 ± 0.02 eV

Reactant: C=COC1(C)CCCC1
Product: C[C@@H]1O[C@@]2(C)CCC[C@@H]12
Barrier: 3.99 ± 0.02 eV

Reactant: C=COC1(C)CCCC1
Product: CC1=CCCC1.CC=O
Barrier: 4.16 ± 0.09 eV

Reactant: C=COC1(C)CCCC1
Product: C=COC(=C)CCCC
Barrier: 4.80 ± 0.02 eV

---

Reactant: O=C1O[C@@H]2C=N[C@H]1O2
Product: O=C=O.c1cocn1
Barrier: 0.80 ± 0.03 eV

---

Reactant: C=C1NC(O)CON=C1ON
Product: CC(=N)/C(=N\OCC=O)ON
Barrier: 1.98 ± 0.03 eV

Reactant: C=C1NC(O)CON=C1ON
Product: C=C(N)/C(=N\OCC=O)ON
Barrier: 2.14 ± 0.03 eV

Reactant: C=C1NC(O)CON=C1ON
Product: C=C1N=CCON=C1ON.O
Barrier: 2.49 ± 0.03 eV

Reactant: C=C1NC(O)CON=C1ON
Product: C=C1NC=CON=C1ON.O
Barrier: 2.86 ± 0.03 eV

Reactant: C=C1NC(O)CON=C1ON
Product: NOC1=NOC[C@@H]2N[C@@H]1CO2
Barrier: 4.43 ± 0.04 eV